[1,3] hydrogen shift, calculated (electronic energies, gas phase; closed-shell steps only; ±3 kJ/mol)

(reaction energy; kJ/mol)
[BH3-]N(C#[NH+])CBr | BN(C=N)CBr | -182
O/C(F)=C1/CSC(S)=C1F | O/C(F)=C1/C[SH+]C([S-])=C1F | 148
CCC(=O)CCC(=O)C(N)=O | CCC(=O)CCC(=O)C(=N)O | 61
C=C(Br)NCNC | CNC/N=C(/C)Br | -48
CC1SC/C1=C/O | C[C@@H]1SC[C@@H]1C=O | -33
CC1=COC(=N)CC1 | CC1=COC(N)=CC1 | 28
NC(=O)CCC(=O)CO | N/C(O)=C\CC(=O)CO | 106
CC(=O)CCC(=O)CF | CC(=O)CC/C(O)=C\F | 47
O=CCCC(=O)C(F)(F)F | O=CC/C=C(/O)C(F)(F)F | 49
CC(=O)C(=O)CCC(=O)C(N)=O | C=C(O)C(=O)CCC(=O)C(N)=O | 18
CC(C)C(=O)CCC(=O)N(C)C | CC(C)=C(O)CCC(=O)N(C)C | 39
CSC(=O)CCC(=O)C#N | CSC(=O)C/C=C(\O)C#N | 13
O=C(F)CCC(=O)Br | O=C(F)C/C=C(/O)Br | 85
COC(=O)CCC(=O)CC#N | CO/C(O)=C\CC(=O)CC#N | 121
CC1=CC(C)(C)CN1C | C=C1[CH-]C(C)(C)C[NH+]1C | 232